Computed reactions, easiest found (electronic energies, gas phase)

reaction, barrier, reaction energy (eV)
C=C[Si@@H]1C[C@H]1N=N>>C=C[SiH]1CC=NN1  0.86 ± 0.02  -2.26 ± 0.02
C=C[Si@@H]1C[C@H]1N=N>>C=C/[SiH]=C/C=N\N  1.71 ± 0.02  0.03 ± 0.02
C=C[Si@@H]1C[C@H]1N=N>>C=C[SiH]1C/C1=N/N  2.57 ± 0.02  0.18 ± 0.02
NCC1=CB1>>[NH2+]=CC1[BH-]=C1  2.34 ± 0.02  0.73 ± 0.02
NCC1=CB1>>B1C=[C-]C[NH2+]1  2.34 ± 0.02  0.98 ± 0.02
NCC1=CB1>>BC#CCN  3.47 ± 0.09  0.39 ± 0.02
NCC1=CB1>>B1CC12CN2  3.87 ± 0.02  1.51 ± 0.02
NCC1=CB1>>B=C1CNC1  4.87 ± 0.02  1.65 ± 0.02